Loss of ethane, calculated (gas phase, electronic energies; products apart; closed-shell steps only)

(barrier, reaction energy; eV)
CCC/C(O)=C\S>>C=C(O)C=S.CC  3.01 ± 0.02  0.65 ± 0.02
CCC/C(F)=C(\C)C1CP1>>C=C(F)C(=C)C1CP1.CC  3.20 ± 0.09  0.95 ± 0.03
CCN(C=O)/C(C)=C(/C)F>>C/C(F)=C(\C)N=C=O.CC  3.87 ± 0.03  0.28 ± 0.03
C=C(O)CC>>C=C=O.CC  3.93 ± 0.01  0.72 ± 0.01
C=C(C)/C([SiH2]C)=C(\O)CC>>C=C(C)C(=C=O)[SiH2]C.CC  3.93 ± 0.03  0.50 ± 0.03
CCC(C)(CC)CC=O>>CC.CC/C(C)=C/C=O  4.16 ± 0.02  0.73 ± 0.02